Loss of ketene: 5 computed examples (gas phase, no zero-point energy; products apart; closed-shell steps only; ±0.02 eV)

(barrier, reaction energy; eV)
CC(=O)C1(N)CCCC1 → C=C=O.NC1CCCC1: 4.04, 1.34
C=CN(O)C(C)=O → C/C=N\O.C=C=O: 3.15, 1.15
C#COC(C)(N)C=N → C=C=O.CC(N)=C=N: 1.45, -0.02
C#COC(C)(N)C=N → C=C=O.CC(=N)C=N: 0.58, -0.82
C#COC(C)(N)C=N → C=C(N)C=N.C=C=O: 0.75, -0.66